Computed reactions and their energies (gas phase, no zero-point energy; relative to separate molecules; products apart, ions in contact; closed-shell steps only; from a machine-learned potential)

CNC(=O)CC(C)N
- C/N=C(/O)CC(C)N: ΔE 0.70 ± 0.02 eV  ([1,3] hydrogen shift)
- C=C(O)NC.CC=N: ΔE 1.93 ± 0.02 eV
- CN/C(O)=C/C(C)N: ΔE 0.99 ± 0.02 eV
- CC1CC(=O)N1.CN: ΔE 1.24 ± 0.02 eV  (loss of methylamine)
- CC(C)N.CN=C=O: ΔE 0.87 ± 0.02 eV

CCCP(C)N(C)C(C)O
- CC=O.CCCP(C)NC: ΔE 0.53 ± 0.03 eV  (loss of acetaldehyde)
- C=CN(C)P(C)CCC.O: ΔE 0.45 ± 0.03 eV  (loss of water)
- C=CO.CCCP(C)NC: ΔE 0.93 ± 0.03 eV
- C.CCCP(C)N(C)C=O: ΔE -0.20 ± 0.03 eV  (loss of methane)

[BH3-]N=C=C1C=CC(=[O+]C)C=C1
- B/N=C\c1ccc(OC)cc1: ΔE -0.87 ± 0.03 eV  ([1,3] hydrogen shift)
- BN=C=C1C=CC(OC)=CC1: ΔE 0.75 ± 0.03 eV  ([1,5] hydrogen shift)

[O-]/C(O)=N/CC1CO1
- O.O=C=NC[C-]1CO1: ΔE 1.54 ± 0.02 eV  (loss of water)
- O=C(O)/N=C/CC[O-]: ΔE -0.06 ± 0.02 eV

C=C/C=C(/C=O)C(=O)O
- O=CC1=C(O)OCC=C1: ΔE 0.11 ± 0.02 eV  (ring closure (ring of 6))
- O=C=C(C=O)/C=C\CO: ΔE 1.14 ± 0.02 eV  ([1,5] shift of a group)
- C=C=CC(C=O)=C(O)O: ΔE 1.01 ± 0.02 eV  ([1,5] hydrogen shift)
- CC1C=C(C=O)C(=O)O1: ΔE -0.26 ± 0.02 eV
- O=CC1=C(O)O[C@@H]2C[C@H]12: ΔE 0.75 ± 0.02 eV
- O=CC1=CCCOC1=O: ΔE -0.08 ± 0.02 eV

C=C/C=C(/C(=C)C)C(=O)SC
- C=C(C)C1=C(SC)OCC=C1: ΔE 0.40 ± 0.03 eV  (ring closure (ring of 6))

C=C(CC)OCSC
- CCC(=O)CCSC: ΔE -0.87 ± 0.02 eV  ([1,3] shift of a group)
- C=C(CC)OC.C=S: ΔE 1.14 ± 0.02 eV
- C=C=CC.CSCO: ΔE 1.34 ± 0.02 eV
- CCC1(C)CSCO1: ΔE -0.79 ± 0.02 eV
- C=C(CC)OSCC: ΔE 0.27 ± 0.02 eV
- C=CCC.CSC=O: ΔE 0.11 ± 0.02 eV

CC(=O)C(C)S.CCc1ccon1
- CC[C@@]1(S[C@H](C)C(C)=O)C=CON1: ΔE 0.51 ± 0.04 eV  (addition)
- CCC1=NO[C@@H](S[C@@H](C)C(C)=O)C1: ΔE -0.14 ± 0.04 eV  (addition)
- CCC1=NO[C@@H](S[C@H](C)C(C)=O)C1: ΔE -0.15 ± 0.04 eV  (addition)
- CCC1=NOC[C@@H]1S[C@@H](C)C(C)=O: ΔE -0.12 ± 0.04 eV  (addition)
- CCc1nocc1[C@@](C)(O)[C@@H](C)S: ΔE -0.51 ± 0.04 eV  (addition)

C[C@@H]1[C@H](CS)C1(C)C
- CCC(C)(C)C1CS1: ΔE -0.42 ± 0.02 eV
- C=CC(C)C(C)(C)S: ΔE -0.23 ± 0.02 eV
- CCC(C)(C)/C=C/S: ΔE -0.28 ± 0.02 eV

CCC(C)(F)[SiH3]
- CCC(C)[SiH2]F: ΔE -2.22 ± 0.02 eV
- CCC(C)=[SiH2].F: ΔE 1.30 ± 0.02 eV  (loss of hydrogen fluoride)

C/C=C/NN.C1CC2NN=C12
- CC[C@@H](NN)[C@@]12CC[C@@H]1N=N2: ΔE -1.97 ± 0.03 eV  (addition)
- C[C@@H](/C=N/N)[C@@]12CC[C@H]1NN2: ΔE 0.49 ± 0.03 eV  (addition)

C#CSC(N)(CF)OC
- C=C=S.COC(=N)CF: ΔE -0.29 ± 0.03 eV
- C#CS.CO/C(N)=C/F: ΔE 1.11 ± 0.03 eV
- C#CSC(=N)CF.CO: ΔE 0.75 ± 0.03 eV  (loss of methanol)